Lowest calculated barriers found (gas phase, electronic energies; products apart; machine-learned potential)

From C/C=C/CCOC#N

| product | barrier (eV) | reaction energy (eV) | kind |
|---|---|---|---|
| C=C/C=C/C.N=C=O | 1.58 ± 0.03 | -0.47 ± 0.02 | loss of isocyanic acid |
| CC(N=C=O)C1CC1 | 2.22 ± 0.02 | -0.86 ± 0.02 |  |
| C[C@H]1N=C2OCC[C@@H]21 | 2.44 ± 0.02 | 0.35 ± 0.02 |  |
| CC1=CCCOC1=N | 3.69 ± 0.03 | -1.08 ± 0.02 |  |

From B[C@H]1C[C@@H]1C(C)=S

| product | barrier (eV) | reaction energy (eV) | kind |
|---|---|---|---|
| C=C1[BH2-][SH+]C(C)=C1 | 2.11 ± 0.09 | -0.56 ± 0.02 |  |
| B/C=C/CC(C)=S | 2.17 ± 0.09 | -0.11 ± 0.02 |  |
| B/C=C(\C)C(C)=S | 2.89 ± 0.09 | -0.23 ± 0.02 |  |

From O=C1OCC/C(=C/Br)C1O

| product | barrier (eV) | reaction energy (eV) | kind |
|---|---|---|---|
| O[C@]12OCC/C(=C/Br)[C@H]1O2 | 2.04 ± 0.03 | 0.98 ± 0.03 |  |
| O=C/C(=C\Br)CCO[C]O | 2.52 ± 0.03 | 2.09 ± 0.03 |  |
| O=C1OCC[C@]2(CBr)O[C@H]12 | 2.99 ± 0.03 | 0.19 ± 0.03 |  |
| C=C/C(=C/Br)C(O)C(=O)O | 3.04 ± 0.03 | 0.08 ± 0.03 |  |
| OC1=C(O)/C(=C\Br)CCO1 | 3.16 ± 0.03 | 0.45 ± 0.03 | [1,3] hydrogen shift |
| O=CC/C(=C/Br)C(O)C=O | 3.16 ± 0.03 | 0.80 ± 0.03 |  |
| O=C=C(O)/C(=C\Br)CCO | 3.25 ± 0.03 | 1.50 ± 0.03 |  |
| O=CC(=O)OCC/C=C/Br | 4.19 ± 0.03 | 0.48 ± 0.03 |  |

From S=C1[SiH2]SC1=S

| product | barrier (eV) | reaction energy (eV) | kind |
|---|---|---|---|
| S=C(C#[S+])[SiH2][S-] | 1.50 ± 0.09 | 1.47 ± 0.09 | ring opening |
| S=C1SC12[SiH2]S2 | 1.66 ± 0.02 | 0.74 ± 0.02 |  |
| [SiH2]1S[C@@]23S[C@]12S3 | 2.37 ± 0.02 | 1.41 ± 0.02 |  |
| S=C1[S+]2[SiH-]C12S | 2.56 ± 0.02 | 1.61 ± 0.02 |  |

From COC/[O+]=C\C(C)=C=O

| product | barrier (eV) | reaction energy (eV) | kind |
|---|---|---|---|
| CC1=C[O+](C)COC1=O | 2.21 ± 0.02 | 0.37 ± 0.02 |  |

From CC1(N=O)C=[C-][NH+]=[SiH]1

| product | barrier (eV) | reaction energy (eV) | kind |
|---|---|---|---|
| Cc1c[c-][nH+][siH-][n+]1=O | 0.55 ± 0.03 | -1.48 ± 0.09 | [1,2] shift of a group |